Lowest calculated barriers found (electronic energies, gas phase; products apart; closed-shell steps only; machine-learned potential)

reaction, barrier, reaction energy (kcal/mol)
CSC1(C)CCOC1 >> C=C1CCOC1.CS  72.2 ± 2.1  24.2 ± 0.6
CSC1(C)CCOC1 >> C=CC(C)(CO)SC  83.2 ± 0.6  7.4 ± 0.6
CSC1(C)CCOC1 >> CCC(C)(C=O)SC  86.0 ± 2.1  -3.4 ± 0.6
CC(C)=C1CON1S >> C=O.CC(C)=C=NS  22.7 ± 2.1  -16.6 ± 0.6
CC(C)=C1CON1S >> CC(C)=C1CO[SH]=N1  26.6 ± 2.1  -21.3 ± 0.6
C/C(C#N)=C1/C[SiH2]CO1 >> CC(=C=N)C1=C[SiH2]CO1  61.4 ± 0.6  21.4 ± 0.6
C/C(C#N)=C1/C[SiH2]CO1 >> CC1(C#N)C[SiH2]CC1=O  75.3 ± 2.1  -18.5 ± 0.6
C/C(C#N)=C1/C[SiH2]CO1 >> CC(=C=C[SiH2]CO)C#N  77.3 ± 0.6  25.7 ± 0.7
COC[C@](N)(S)[C@@H](C)Cl >> COC[C@]([NH3+])([S-])[C@@H](C)Cl  27.9 ± 0.6  15.6 ± 0.6
COC[C@](N)(S)[C@@H](C)Cl >> COCC(=N)C(C)Cl.S  42.7 ± 0.6  15.7 ± 0.6
COC[C@](N)(S)[C@@H](C)Cl >> C=CC(N)(S)COC.Cl  53.0 ± 0.6  21.3 ± 0.6
COC[C@](N)(S)[C@@H](C)Cl >> CO[CH-][C@]([NH3+])(S)[C@@H](C)Cl  70.0 ± 0.6  64.6 ± 0.6
COC[C@](N)(S)[C@@H](C)Cl >> CCCl.COCC(N)=S  70.6 ± 0.7  4.3 ± 0.6